Lowest calculated barriers found (gas phase, electronic energies)

**C=C(N)OC(F)(N=O)N=S**
* NC(=O)CO/N=C(\F)N=S, activation energy 23.6 ± 2.1 kcal/mol   ΔE -38.2 ± 2.1 kcal/mol  ([3,3] sigmatropic shift)

**C=C1SN2SC2(N)S1**
* C=C1SC(N)=[N+]([S-])S1, activation energy 13.6 ± 0.6 kcal/mol   ΔE -8.9 ± 0.6 kcal/mol  (ring opening)
* C=C1SN=C(N)SS1, activation energy 22.5 ± 2.1 kcal/mol   ΔE -26.9 ± 0.6 kcal/mol
* NC1=NSC(=S)CS1, activation energy 38.0 ± 2.2 kcal/mol   ΔE -36.2 ± 0.6 kcal/mol